Computed reactions and their energies (electronic energies, gas phase; products apart; from a machine-learned potential, ±0.6 kcal/mol)

CCNC/C(=C/[CH3:1])[NH:2][Cl:3] → CCNCC(C=[CH2:1])=[NH:2].[ClH:3] (loss of hydrogen chloride): broken C1-H4, N2-Cl3; formed Cl3-H4; ΔE -12.4 kcal/mol

C/C=C(/CNC[CH3:1])[NH:2][Cl:3] → C/C=C(/CNC[CH2:1][Cl:3])[NH2:2] (rearrangement): broken C1-H4, N2-Cl3; formed C1-Cl3, N2-H4; ΔE -27.0 kcal/mol

CC[NH:3][CH2:2]/C(=C/[CH3:1])NCl → CC[NH2:3].ClNC(C=[CH2:1])=[CH2:2] (fragmentation): broken C1-H4, C2-N3; formed N3-H4; ΔE 18.8 kcal/mol